Calculated reactions, lowest barriers found (electronic energies, gas phase; products apart; closed-shell steps only; machine-learned potential, ±0.5 kcal/mol)

Start: COC1=CCCC1CC(=O)O
  CO[C@@]12C=CC[C@@H]1CC2(O)O   barrier 66.8 kcal/mol; ΔE = 29.1 kcal/mol
  CO[C@@]12C=CC[C@@H]1C[C@@H](O)O2   barrier 68.9 kcal/mol; ΔE = 14.4 kcal/mol
  CO[C@@]12CCC[C@@H]1C=C(O)O2   barrier 70.3 kcal/mol; ΔE = 12.1 kcal/mol
  COC1=CCCC1C.O=C=O   barrier 80.2 kcal/mol; ΔE = -4.2 kcal/mol  (loss of carbon dioxide)

Start: CC(=O)NC1=CCCC1C(F)F
  CC(=O)NC1=CCC/C1=C\F.F   barrier 68.0 kcal/mol; ΔE = 19.5 kcal/mol  (loss of hydrogen fluoride)
  CC(=O)/N=C1/CCCC1C(F)F   barrier 76.7 kcal/mol; ΔE = 7.3 kcal/mol  ([1,3] hydrogen shift)
  C[C@@H]1NC2=C(C(F)F)CC[C@H]2O1   barrier 95.2 kcal/mol; ΔE = 24.9 kcal/mol

Start: O=C(O)CC1CCC=C1CCO
  C=C1CCCC1CC(=O)O.C=O   barrier 47.0 kcal/mol; ΔE = 22.7 kcal/mol  (loss of formaldehyde)
  C=C(O)O.OCCC1=CCC=C1   barrier 66.0 kcal/mol; ΔE = 46.9 kcal/mol
  OCC[C@@]12C=CC[C@@H]1C[C@@H](O)O2   barrier 77.4 kcal/mol; ΔE = 16.4 kcal/mol
  CC1CCC=C1CCO.O=C=O   barrier 79.4 kcal/mol; ΔE = -4.8 kcal/mol  (loss of carbon dioxide)
  C=O.CC1=CCCC1CC(=O)O   barrier 97.7 kcal/mol; ΔE = 18.9 kcal/mol  (loss of formaldehyde)

Start: C=CC1CCC=C1CC(=O)O
  C[C@@H]1[C@@H]2CC=C[C@]12CC(=O)O   barrier 49.9 kcal/mol; ΔE = 5.4 kcal/mol
  C=CC1CCC=C1C.O=C=O   barrier 77.5 kcal/mol; ΔE = -5.1 kcal/mol  (loss of carbon dioxide)